Loss of ethylene, calculated (gas phase, no zero-point energy; products apart; closed-shell steps only; ±0.6 kcal/mol)

barrier, reaction energy in kcal/mol
C=C(C#CNO)C(C)CC | C/C=C(\C)C#CNO.C=C | 57.1 | +25.3
C=C(BO)CCC | C=C.C=C(C)BO | 57.9 | +25.4
C=CC1=C(CCC)C1Cl | C=C.C=C[C@H]1C(=C)[C@H]1Cl | 64.4 | +27.8
CCOC1(N)CC[SiH2]1 | C=C.NC1(O)CC[SiH2]1 | 72.2 | +19.1
CCOCCC(C)C=S | C=C.CC(C=S)CCO | 72.8 | +19.1
CCOC(CC)(CO)ON | C=C.CCC(O)(CO)ON | 75.9 | +14.2